[R]C(C=C)[Se]C: calculated barriers for 5 substituents R (gas phase, no zero-point energy; closed-shell steps only; lowest routes found; machine-learned potential)

R = fluoromethyl: C=CC(CF)[Se]C → FCC1CCC[Se]1

| R | barrier (kcal/mol) | reaction energy (kcal/mol) |
|---|---|---|
| fluoromethyl | 77.0 ± 2.1 | -21.2 ± 0.5 |
| methylthio | 87.1 ± 0.5 | -20.8 ± 0.5 |
| difluoromethyl | 88.0 ± 0.6 | -22.1 ± 0.6 |
| ethyl | 89.8 ± 0.5 | -20.0 ± 0.5 |
| aminomethyl | 90.0 ± 0.5 | -19.9 ± 0.5 |